Loss of hydrogen cyanide, calculated barrier and reaction energy (electronic energies, gas phase; products apart; closed-shell steps only)

barrier, reaction energy in kJ/mol
CCCC(Br)OC=N>>C#N.CCCC(O)Br  274 ± 2  +39 ± 2
CC1(C#N)C(=S)CC=C1O>>C#N.CC1=C(O)C=CC1=S  248 ± 3  +78 ± 3
C=NSC(=S)CCSC>>C#N.CSCCC(=S)S  157 ± 3  -4 ± 3
C=NS/C=C(/Cl)OC>>C#N.COC(Cl)C=S  163 ± 2  -11 ± 2
C=C(CC)OCCC=N>>C#N.C=C(CC)OCC  429 ± 3  +34 ± 3
CC1=NC1C=N>>C#N.CC1=NC1  446 ± 9  +53 ± 2